Calculated reaction energies (electronic energies, gas phase; products apart; closed-shell steps only; from a machine-learned potential, ±2 kJ/mol)

C[CH2:1][C:2]1=[N:3][O:4][CH2:5][O:6]1>>C[CH2:1][N:3]=[C:2]=[O:6].[O:4]=[CH2:5]
broken C1–C2, N3–O4, C5–O6; formed C1–N3
ΔE -79 kJ/mol

CC[C:1]1=NO[CH2:2][O:3]1>>CC/[CH:1]=N/O[CH:2]=[O:3]
broken C1–O3, C2–H4; formed C1–H4
ΔE -12 kJ/mol

C[CH2:1]C1=[N:2]OCO1>>C/[CH:1]=C1\OCO[NH:2]1
broken C1–H3; formed N2–H3
ΔE +80 kJ/mol

CC[C:1]1=N[O:2][CH2:3]O1>>CC[C:1]1(N=[O:2])O[CH2:3]1
broken O2–C3; formed C1–C3
ΔE +160 kJ/mol